Lowest calculated barriers found (electronic energies, gas phase; reactants and products apart; closed-shell steps only)

From O=C1N2CC12Br.O=c1cc(S)oo1

| product | reaction energy (kcal/mol) | barrier (kcal/mol) |
|---|---|---|
| O=C1OOC(=S)[C@@H]1[C@]1(Br)CN=C1O | -48 ± 1 | 5 ± 1 |
| O=C1OOC(=S)[C@@H]1[C@@]1(Br)CN=C1O | -45 ± 1 | 21 ± 2 |

* * *

From C=NN(C)SN.O=C(O)Br

| product | reaction energy (kcal/mol) | barrier (kcal/mol) |
|---|---|---|
| C=NN(C)SNC(O)(O)Br | -4 ± 1 | 38 ± 1 |
| C=NN(C)SNC(=O)Br.O | -7 ± 1 | 46 ± 1 |

* * *

From F[C@@H]1CN2S[C@@]12Br

| product | reaction energy (kcal/mol) | barrier (kcal/mol) |
|---|---|---|
| FC1C[N+]([S-])=C1Br | -7 ± 1 | 32 ± 1 |
| FC1CN(Br)C1=S | -9 ± 1 | 44 ± 2 |
| FC1CN1C(=S)Br | -17 ± 1 | 51 ± 2 |
| F[C@@H]1C=N[C@]1(S)Br | -11 ± 1 | 54 ± 2 |
| BrC12C=CN1S2.F | 25 ± 1 | 72 ± 1 |

* * *

From C=CCC(C)C#COC(=O)O

| product | reaction energy (kcal/mol) | barrier (kcal/mol) |
|---|---|---|
| C=CCC(=C=CC)OC(=O)O | -13 ± 1 | 28 ± 1 |

* * *

From C[C@@H](Cl)[C@]1(O)CN=CO1

| product | reaction energy (kcal/mol) | barrier (kcal/mol) |
|---|---|---|
| CC(Cl)C(=O)CNC=O | -5 ± 1 | 43 ± 1 |
| CC(Cl)C(=O)C/N=C\O | 8 ± 1 | 49 ± 1 |
| C=CC1(O)CN=CO1.Cl | 22 ± 1 | 57 ± 1 |
| CC1CN=COC1=O.Cl | 2 ± 1 | 58 ± 1 |
| C/C(Cl)=C(\O)C/N=C\O | 16 ± 1 | 61 ± 1 |
| CC(Cl)c1cnco1.O | 8 ± 1 | 70 ± 1 |

* * *

From CC[C@@H](C)[C@@](C)(F)CC

| product | reaction energy (kcal/mol) | barrier (kcal/mol) |
|---|---|---|
| C/C=C(/C)C(C)CC.F | 18 ± 1 | 58 ± 1 |
| C=CC(C)(F)CC.CC | 24 ± 1 | 119 ± 1 |